Easiest reactions found, calculated (electronic energies, gas phase; reactants and products apart)

Start: B.C[Si](C)(Cl)CC1CC1

| product | barrier (kcal/mol) | reaction energy (kcal/mol) | kind |
|---|---|---|---|
| BC1(C[Si](C)(C)Cl)CC1.[H][H] | 14.9 ± 0.6 | -3.7 ± 0.6 |  |

Start: NC=C=C1SC1CP

| product | barrier (kcal/mol) | reaction energy (kcal/mol) | kind |
|---|---|---|---|
| N=CC#CC(S)CP | 26.1 ± 0.6 | -2.6 ± 0.6 |  |
| NC#C/C(S)=C\CP | 50.4 ± 2.1 | -3.9 ± 0.6 |  |

Start: CBC.C[Si](C)(Cl)CC(F)F

| product | barrier (kcal/mol) | reaction energy (kcal/mol) | kind |
|---|---|---|---|
| CB(C)C(C(F)F)[Si](C)(C)Cl.[H][H] | 33.0 ± 0.8 | -1.3 ± 0.8 |  |
| CB(C)C(F)(F)C[Si](C)(C)Cl.[H][H] | 35.3 ± 0.8 | +4.1 ± 0.8 |  |
| C.CBC(F)(F)C[Si](C)(C)Cl | 39.6 ± 0.8 | +3.1 ± 0.8 |  |

Start: C=C(OF)C1(CC)CN1

| product | barrier (kcal/mol) | reaction energy (kcal/mol) | kind |
|---|---|---|---|
| C=C=O.CCC(=N)CF | 50.8 ± 2.1 | -77.0 ± 0.6 | loss of ketene |
| C=C(F)OC1(CC)CN1 | 51.0 ± 0.7 | -71.5 ± 0.6 |  |
| C=C(OF)/C(CC)=N\C | 67.1 ± 0.6 | -8.5 ± 0.6 |  |

Start: C=C=C1N[C]C(=N)O1

| product | barrier (kcal/mol) | reaction energy (kcal/mol) | kind |
|---|---|---|---|
| C=C=C1N=CC(=N)O1 | 47.6 ± 0.6 | -37.3 ± 0.6 | [1,2] hydrogen shift |
| CC#COC(=N)C#N | 58.5 ± 0.9 | -18.3 ± 0.6 |  |
| C=C=C([O-])/[NH+]=C\C#N | 61.1 ± 0.6 | -3.6 ± 2.1 |  |

Start: C=NC1(N)C=C1

| product | barrier (kcal/mol) | reaction energy (kcal/mol) | kind |
|---|---|---|---|
| NC1=NCC=C1 | 20.3 ± 0.4 | -67.0 ± 0.4 | [1,3] shift of a group |
| C#N.NC1=CC1 | 43.6 ± 0.4 | +1.1 ± 0.4 | loss of hydrogen cyanide |
| C=N.N=C1C=C1 | 59.0 ± 0.4 | +18.9 ± 0.4 |  |